Calculated reaction path (gas phase, electronic energies; ±3 kJ/mol)

CC/C(=N/CO)NO → C=N/C(CC)=N/O.O (loss of water)

Reactant (Å):
C -1.58 -0.04 1.83
C -1.30 0.77 0.56
C -0.04 0.31 -0.11
N 1.03 1.02 -0.01
C 2.24 0.48 -0.58
O 2.15 0.19 -1.98
N -0.04 -0.94 -0.73
O -1.32 -1.41 -1.10
H -2.48 0.33 2.31
H -0.75 0.05 2.52
H -1.73 -1.09 1.60
H -1.15 1.81 0.80
H -2.13 0.68 -0.13
H 3.04 1.21 -0.41
H 2.51 -0.46 -0.11
H 1.98 1.01 -2.43
H 0.56 -0.96 -1.54
H -1.40 -2.25 -0.64

Transition state (Å), 116 kJ/mol above it:
C -1.52 0.09 1.92
C -1.37 0.80 0.57
C -0.13 0.34 -0.12
N 1.00 1.06 0.03
C 2.12 0.39 -0.30
O 2.04 -0.21 -1.95
N -0.09 -0.72 -0.89
O -1.34 -1.34 -1.10
H -2.41 0.45 2.45
H -0.65 0.29 2.55
H -1.61 -0.98 1.79
H -1.28 1.87 0.72
H -2.24 0.60 -0.05
H 3.02 0.98 -0.36
H 2.26 -0.61 0.11
H 1.89 0.58 -2.48
H 0.99 -0.62 -1.69
H -1.10 -2.24 -1.33

Product (Å), at 3 kJ/mol:
C -1.40 0.03 2.05
C -1.46 0.84 0.75
C -0.26 0.57 -0.09
N 0.87 1.38 0.13
C 1.98 0.79 0.29
O 1.99 -1.38 -2.64
N -0.17 -0.30 -1.02
O -1.36 -1.03 -1.18
H -2.25 0.26 2.68
H -0.49 0.26 2.61
H -1.40 -1.04 1.83
H -1.47 1.91 0.98
H -2.36 0.59 0.20
H 2.87 1.39 0.42
H 2.08 -0.29 0.28
H 2.25 -0.79 -3.36
H 1.32 -0.88 -2.15
H -1.15 -1.60 -1.92

Bond lengths, start to saddle to product (Å; atoms in order): C5–O6 1.43, 1.76, 3.64; N7–H17 1.01, 1.35, 1.95; O6–H17 2.01, 1.15, 0.97


CN(/C(F)=C/Cl)C1(F)CCC1 → CN(C1=CCC1)/C(F)=C/Cl.F (loss of hydrogen fluoride)

Reactant (Å):
C 1.75 -0.05 -1.38
N 0.57 0.47 -0.70
C 0.58 1.82 -0.42
F 0.65 2.56 -1.53
C 0.49 2.40 0.77
Cl 0.29 4.10 0.95
C -0.02 -0.40 0.25
F 0.84 -0.58 1.36
C -1.44 -0.12 0.76
C -1.73 -1.63 0.63
C -0.46 -1.79 -0.24
H 2.60 -0.12 -0.70
H 2.00 0.62 -2.20
H 1.53 -1.03 -1.79
H 0.52 1.83 1.68
H -1.50 0.32 1.75
H -1.99 0.49 0.05
H -2.68 -1.90 0.16
H -1.65 -2.15 1.58
H -0.68 -1.77 -1.30
H 0.21 -2.61 -0.00

Transition state (Å), 171 kJ/mol above it:
C 1.61 -0.03 -1.55
N 0.42 0.52 -0.87
C 0.50 1.86 -0.43
F 0.34 2.75 -1.41
C 0.78 2.14 0.83
Cl 0.90 3.74 1.40
C -0.41 -0.29 -0.28
F 1.13 -0.59 1.65
C -1.63 -0.06 0.55
C -1.84 -1.60 0.52
C -0.42 -1.72 -0.09
H 2.34 -0.28 -0.78
H 2.00 0.73 -2.22
H 1.32 -0.91 -2.11
H 0.97 1.30 1.51
H -1.37 0.34 1.53
H -2.39 0.56 0.08
H -2.64 -1.90 -0.15
H -1.97 -2.07 1.49
H -0.10 -2.46 -0.82
H 0.35 -1.58 0.79

Product (Å), at 52 kJ/mol:
C 1.47 -0.02 -1.78
N 0.43 0.55 -0.93
C 0.61 1.83 -0.45
F 0.69 2.75 -1.42
C 0.69 2.18 0.84
Cl 0.73 3.81 1.35
C -0.41 -0.32 -0.28
F 1.23 -0.95 2.11
C -1.65 -0.08 0.54
C -1.78 -1.64 0.56
C -0.50 -1.67 -0.25
H 2.25 -0.50 -1.17
H 1.92 0.78 -2.37
H 1.03 -0.75 -2.44
H 0.73 1.43 1.61
H -1.50 0.38 1.51
H -2.44 0.44 0.01
H -2.67 -2.01 0.04
H -1.74 -2.09 1.56
H 0.06 -2.47 -0.72
H 0.75 -1.21 1.36

Changing bonds at start, saddle and product (Å; atoms numbered as listed): C7–F8 1.41, 2.49, 2.97; C11–H21 1.09, 1.18, 2.08; F8–H21 2.52, 1.53, 0.93